Calculated reaction energies (gas phase, electronic energies; relative to separate molecules; products apart, ions in contact; closed-shell steps only; machine-learned potential)

**C=C(O)OP1=CC=CC=1**
→ O=C(O)CC1C=CP=C1: ΔE -0.90 ± 0.03 eV  ([3,4] sigmatropic shift)
→ O=C1CC2CC=CP2O1: ΔE -1.73 ± 0.03 eV
→ C=C=O.OP1=CC=CC=1: ΔE 0.39 ± 0.03 eV  (loss of ketene)


**BC(NC)[SiH](C)C**
→ C/[NH+]=C/[BH2-][SiH](C)C: ΔE -0.05 ± 0.02 eV  ([1,2] shift of a group)
→ BC[SiH](C)CNC: ΔE 0.01 ± 0.02 eV


**C=CCCS(=O)(=O)Cl.[SiH4]**
→ C=CCC[SH](=O)(Cl)O[SiH3]: ΔE 0.75 ± 0.03 eV  (addition)
→ C=CCC[SH](=O)=O.[SiH3]Cl: ΔE -1.04 ± 0.03 eV
→ CC1CCS1(=O)=O.[SiH3]Cl: ΔE -1.71 ± 0.03 eV
→ C=CCCS(=O)(O)([SiH3])Cl: ΔE 1.79 ± 0.03 eV  (addition)


**FB(F)F.N#CCCS(=O)(=O)Cl**
→ O=S(=O)(Cl)CC/C(F)=N/B(F)F: ΔE 0.45 ± 0.04 eV
→ O=S(O)(Cl)=CCC#[N+][B-](F)(F)F: ΔE 1.62 ± 0.04 eV  (addition)


**C/C=C/OC(N)=O**
→ C/C=C/OC(=N)O: ΔE 0.87 ± 0.02 eV  ([1,3] hydrogen shift)
→ CCC=O.N=C=O: ΔE 0.53 ± 0.02 eV  (loss of isocyanic acid)
→ C#CC.NC(=O)O: ΔE 1.11 ± 0.02 eV
→ CC(C=O)C(N)=O: ΔE -0.17 ± 0.02 eV  ([1,3] shift of a group)
→ C[C@H]1O[C@]2(N)O[C@H]12: ΔE 2.28 ± 0.02 eV


**CN(C)C(=O)CC(F)F**
→ CN(C)/C(O)=C/C(F)F: ΔE 0.90 ± 0.03 eV  ([1,3] hydrogen shift)
→ CN(C)/C(O)=C\C(F)F: ΔE 1.09 ± 0.03 eV  ([1,3] hydrogen shift)
→ CN(C)C(=O)/C=C/F.F: ΔE 0.91 ± 0.03 eV  (loss of hydrogen fluoride)
→ C[NH+](C)/C([O-])=C/C(F)F: ΔE 1.46 ± 0.03 eV  ([1,3] hydrogen shift)
→ C/N=C(\CC(F)F)OC: ΔE 0.75 ± 0.03 eV  ([1,3] shift of a group)
→ C=CF.CN(C)C(=O)F: ΔE 0.93 ± 0.03 eV
→ C=NC.O=CCC(F)F: ΔE 1.68 ± 0.03 eV
→ CN(C)C(=O)C(F)CF: ΔE 0.48 ± 0.03 eV
→ C=NC.O[C]CC(F)F: ΔE 4.02 ± 0.03 eV


**CC(N(C)C)N(O)P(C)C**
→ CC([N+]#P(C)C)N(C)C.[OH-]: ΔE 2.17 ± 0.09 eV  (dissociation)
→ CC(N(C)C)[NH+]([O-])P(C)C: ΔE 0.88 ± 0.03 eV
→ CN(C)C(O)N(C)P(C)C: ΔE -1.34 ± 0.03 eV


**C#CCCN(C)C(=O)CC(N)=O**
→ C#CCCN(C)C(=C)O.N=C=O: ΔE 1.82 ± 0.04 eV  (loss of isocyanic acid)
→ C#CCCN(C)C(=O)CC(=N)O: ΔE 0.64 ± 0.04 eV  ([1,3] hydrogen shift)


**NOC(ON)OCO**
→ C=O.NOC(O)ON: ΔE 0.59 ± 0.02 eV  (loss of formaldehyde)
→ NOC=O.NOCO: ΔE -0.03 ± 0.02 eV


**CC(=O)OCC(=O)N(C)CN(C)C**
→ C=C=O.CN(C)CN(C)C(=O)CO: ΔE 1.60 ± 0.04 eV  (loss of ketene)
→ C=C(O)OCC(=O)N(C)CN(C)C: ΔE 1.19 ± 0.04 eV  ([1,3] hydrogen shift)


**COCCC(=O)N(C)C**
→ C=CC(=O)N(C)C.CO: ΔE 0.76 ± 0.03 eV  (loss of methanol)
→ COC/C=C(\O)N(C)C: ΔE 0.86 ± 0.03 eV  ([1,3] hydrogen shift)
→ COC/C=C(\[O-])[NH+](C)C: ΔE 1.61 ± 0.03 eV  ([1,3] hydrogen shift)
→ C/N=C(\CCOC)OC: ΔE 0.75 ± 0.03 eV  ([1,3] shift of a group)
→ C.CN(C)C(=O)CC=O: ΔE -0.03 ± 0.03 eV  (loss of methane)
→ C=NC.COCCC=O: ΔE 1.63 ± 0.03 eV


**CC[Si](C)(Br)/C=C/F**
→ C#C[Si](C)(Br)CC.F: ΔE 0.87 ± 0.02 eV  (loss of hydrogen fluoride)